Calculated reactions (electronic energies, gas phase; relative to separate molecules; products apart, ions in contact; closed-shell steps only; machine-learned potential)

C[CH2:3][CH2:2][CH:1]=[NH2+]>>C[CH:3]=[CH2:2].[NH2+]=[CH2:1]
broken C1-C2, C3-H4; formed C1-H4
ΔE = +131 ± 1 kJ/mol, activation energy 190 ± 1 kJ/mol

C([CH2:1][CH2:3][CH3:4])=[NH2+:2]>>C(=[CH2:1])[NH3+:2].[CH2:3]=[CH2:4]
broken C1-C3, C4-H5; formed N2-H5
ΔE = +132 ± 1 kJ/mol, activation energy 222 ± 1 kJ/mol

C[CH2:3]C[CH:1]=[NH2+:2]>>C[C@@H:3]1C[C@H:1]1[NH3+:2]
broken C3-H4; formed C1-C3, N2-H4
ΔE = +57 ± 1 kJ/mol, activation energy 294 ± 1 kJ/mol

C(C[CH3:3])[CH:1]=[NH2+:2]>>C1C[CH2:3][CH:1]1[NH3+:2]
broken C3-H4; formed C1-C3, N2-H4
ΔE = +37 ± 1 kJ/mol, activation energy 309 ± 2 kJ/mol

C(C[CH2:2][CH3:3])=[NH2+:1]>>C1=[NH+:1][CH2:2]C1.[CH4:3]
broken N1-H4, C2-C3; formed N1-C2, C3-H4
ΔE = +140 ± 1 kJ/mol, activation energy 350 ± 2 kJ/mol

CC[CH2:2][CH:1]=[NH2+:3]>>CC[CH3:2].[CH:1]#[NH+:3]
broken C1-C2, N3-H4; formed C2-H4
ΔE = +233 ± 1 kJ/mol, activation energy 368 ± 2 kJ/mol

---

CC(=O)[C:1](=O)[CH:2](Cl)[O:3][OH:4]>>CC(=O)[C:1](=O)[OH:4].Cl[CH:2]=[O:3]
broken C1-C2, O3-O4; formed C1-O4
ΔE = -303 ± 3 kJ/mol, activation energy 151 ± 9 kJ/mol

CC(=O)[C:1](C(Cl)O[OH:3])=[O:2]>>CC(=O)[C@@:1]1([OH:2])[C@H](Cl)O[O:3]1
broken O3-H4; formed C1-O3, O2-H4
ΔE = +13 ± 3 kJ/mol, activation energy 204 ± 3 kJ/mol

CC(=O)C(=[O:1])[CH:2](Cl)OO>>CC(=O)/C([OH:1])=[C:2](/Cl)OO
broken C2-H3; formed O1-H3
ΔE = +2 ± 3 kJ/mol, activation energy 331 ± 3 kJ/mol

---

CC(=[CH2:1])[C:2]1([O:3][CH3:4])CNS1>>CC([CH3:1])=[C:2]1CNS1.[O:3]=[CH2:4]
broken C2-O3, C4-H5; formed C1-H5
ΔE = +48 ± 3 kJ/mol, activation energy 207 ± 3 kJ/mol

C=C(C)[C:1]1(OC)[CH2:2][NH:3][S:4]1>>C=C(C)[C:1](OC)=[S:4].[CH2:2]=[NH:3]
broken C1-C2, N3-S4
ΔE = -21 ± 3 kJ/mol, activation energy 225 ± 9 kJ/mol

---

FC1=C[CH:2]([OH:1])[NH:3]C1>>F/C(=C/[CH:2]=[O:1])C[NH2:3]
broken O1-H4, C2-N3; formed N3-H4
ΔE = +11 ± 2 kJ/mol, activation energy 167 ± 2 kJ/mol

FC1=C[CH:2]([OH:1])[NH:3]C1>>FC1=C[CH:2]=[N:3]C1.[OH2:1]
broken O1-C2, N3-H4; formed O1-H4
ΔE = +25 ± 2 kJ/mol, activation energy 200 ± 2 kJ/mol

FC1=C[CH:2]([OH:1])N[CH2:3]1>>Fc1c[cH:2][nH][cH:3]1.[OH2:1]
broken O1-C2, C3-H4; formed O1-H4
ΔE = -26 ± 2 kJ/mol, activation energy 224 ± 2 kJ/mol

F[C:4]1=[CH:3][CH:2]([OH:1])NC1>>F[C@@:4]12CN[C@@H:2]1[C@@H:3]2[OH:1]
broken O1-C2; formed O1-C3, C2-C4
ΔE = +164 ± 2 kJ/mol, activation energy 276 ± 2 kJ/mol

FC1=[CH:3][CH:2]([OH:1])NC1>>FC(CN[CH:2]=[O:1])=[CH2:3]
broken O1-H4, C2-C3; formed C3-H4
ΔE = -39 ± 2 kJ/mol, activation energy 295 ± 2 kJ/mol

OC1C=[C:1](F)[CH2:2][NH:3]1>>OC(/C=[CH:1]/F)[N:3]=[CH2:2]
broken C1-C2, N3-H4; formed C1-H4
ΔE = +73 ± 2 kJ/mol, activation energy 371 ± 2 kJ/mol

---

CSCCC[PH2:1].S[C:3](C1CN1)=[O:2]>>CSCCC[PH:1][C@@:3](S)([C@H]1CN1)[OH:2]
broken P1-H4; formed P1-C3, H4-O2
ΔE = -16 ± 4 kJ/mol, activation energy 183 ± 4 kJ/mol

CSCCC[PH2:1].S[C:3](C1CN1)=[O:2]>>CSCCC[PH:1][C@@:3](S)([C@@H]1CN1)[OH:2]
broken P1-H4; formed P1-C3, H4-O2
ΔE = -18 ± 4 kJ/mol, activation energy 217 ± 4 kJ/mol

---

[NH+]#[C:1]N(COc1ccccc1)[BH3-:2]>>N=[CH:1]N(COc1ccccc1)[BH2:2]
broken B2-H3; formed C1-H3
ΔE = -161 ± 4 kJ/mol, activation energy 82 ± 4 kJ/mol

[BH3-]N([CH2:1][O:3]c1cccc[cH:4]1)[C:2]#[NH+]>>[BH3-][N+](=[CH2:1])[C:2](=N)[CH:4]1C=CC=CC1=[O:3]
broken C1-O3; formed C2-C4
ΔE = +30 ± 4 kJ/mol, activation energy 129 ± 4 kJ/mol

C(N(COc1ccccc1)[BH3-:2])#[NH+:1]>>[C](N(COc1ccccc1)[BH2:2])[NH2:1]
broken B2-H3; formed N1-H3
ΔE = -33 ± 4 kJ/mol, activation energy 193 ± 4 kJ/mol

[BH3-]N(C#[NH+])[CH2:1]O[c:2]1cc[cH:3]cc1>>[BH3-]N(C#[NH+])[CH:1]1O[C:2]12C=C[CH2:3]C=C2
broken C1-H4; formed C1-C2, C3-H4
ΔE = +147 ± 4 kJ/mol, activation energy 408 ± 4 kJ/mol

---

C(P1SS1)[CH:3]=[O:2].O=NNCC[OH:1]>>O=NNCC[O:1][CH:3](CP1SS1)[OH:2]
broken O1-H4; formed O1-C3, H4-O2
ΔE = -56 ± 4 kJ/mol, activation energy 147 ± 4 kJ/mol

O=[CH:3]CP1SS1.O=[N:1][NH:2]CCO>>O=[N:1][C:3](=O)CP1SS1.OCC[NH2:2]
broken N1-N2, C3-H4; formed N1-C3, N2-H4
ΔE = +25 ± 9 kJ/mol, activation energy 250 ± 4 kJ/mol

---

CN1OC(=[CH2:3])/C1=[CH:4]/C.C[NH:1]C(F)=[O:2]>>CN1OC([CH3:3])=C1[CH:4](C)[O:2]/C(F)=[N:1]\C
broken N1-H5; formed O2-C4, H5-C3
ΔE = +38 ± 4 kJ/mol, activation energy 165 ± 4 kJ/mol

C=C1ON(C)/[C:3]1=C\[CH3:4].CN[C:1](F)=[O:2]>>C=C1ON(C)[C@:3]1(C=[CH2:4])[C@@:1](F)(NC)[OH:2]
broken C4-H5; formed C1-C3, O2-H5
ΔE = +43 ± 4 kJ/mol, activation energy 198 ± 4 kJ/mol

C=C1ON(C)/[C:2]1=[CH:3]\C.C[NH:1]C(=O)F>>C=C1ON(C)[C@H:2]1[C@H:3](C)[N:1](C)C(=O)F
broken N1-H4; formed N1-C3, H4-C2
ΔE = -65 ± 4 kJ/mol, activation energy 287 ± 4 kJ/mol

---

CCC(=C=S)C(=N)[C:1]1=[CH:2][S:3]1>>CCC(=C=S)C(=N)[CH:1]=[C:2]=[S:3]
broken C1-S3, C2-H4; formed C1-H4
ΔE = -118 ± 3 kJ/mol, activation energy 145 ± 9 kJ/mol

C[CH2:1]C(C(C1=CS1)=[NH:3])=[C:2]=S>>C[CH:1]1/C(=C(/C2=CS2)[NH2:3])[C:2]1=S
broken C1-H4; formed C1-C2, N3-H4
ΔE = +83 ± 3 kJ/mol, activation energy 210 ± 3 kJ/mol

C[CH2:1]C(C(=N)C1=CS1)=[C:2]=S>>C/[CH:1]=C(/C(=N)C1=CS1)[CH:2]=S
broken C1-H3; formed C2-H3
ΔE = +7 ± 3 kJ/mol, activation energy 258 ± 3 kJ/mol

---

C=C(C)C(=[CH2:1])/[C:2](=C(/C)Br)[N:3]=[NH:4]>>C=C(C)C([CH3:1])=[C:2]=C(C)Br.[N:3]#[N:4]
broken C2-N3, N4-H5; formed C1-H5
ΔE = -180 ± 3 kJ/mol, activation energy 83 ± 3 kJ/mol

C=C(C)C(/C(N=N)=[C:2](/C)Br)=[CH2:1]>>C=C(C)C1=C(N=N)[C:2](C)(Br)[CH2:1]1
formed C1-C2
ΔE = -4 ± 3 kJ/mol, activation energy 188 ± 3 kJ/mol

---

CON(C)[C@@H:2](C=[CH2:1])[C@H:3](O)[CH3:4]>>CON(C)/[CH:2]=C/[CH3:1].O[CH:3]=[CH2:4]
broken C2-C3, C4-H5; formed C1-H5
ΔE = +87 ± 3 kJ/mol, activation energy 243 ± 3 kJ/mol

C=C[C@H](N(C)OC)[C@@H:1]([CH3:2])[OH:3]>>C=CC(N(C)OC)[CH:1]=[CH2:2].[OH2:3]
broken C1-O3, C2-H4; formed O3-H4
ΔE = +72 ± 3 kJ/mol, activation energy 344 ± 3 kJ/mol

C=C[C@@H]([C@@H](C)O)[N:1](C)[O:2][CH3:3]>>C=C[C@@H]([C@@H](C)O)[N:1](C)[CH2:3][OH:2]
broken N1-O2, C3-H4; formed N1-C3, O2-H4
ΔE = -151 ± 3 kJ/mol, activation energy 353 ± 9 kJ/mol

C=C[C@H](N(C)OC)[C@@H:1]([CH3:2])[OH:3]>>C=CC(N(C)OC)[CH:1]=[O:3].[CH4:2]
broken C1-C2, O3-H4; formed C2-H4
ΔE = +57 ± 3 kJ/mol, activation energy 417 ± 3 kJ/mol

C=C[C@H:1](N(C)OC)[C@@H:2](C)[OH:3]>>C=C[CH2:1]N(C)OC.C[CH:2]=[O:3]
broken C1-C2, O3-H4; formed C1-H4
ΔE = +62 ± 3 kJ/mol, activation energy 427 ± 3 kJ/mol

CON([C@H]([C@@H](C)O)[CH:2]=[CH2:1])[CH3:3]>>CON1[C@H]([C@@H](C)O)[CH2:2][CH2:1][CH2:3]1
broken C3-H4; formed C1-C3, C2-H4
ΔE = -92 ± 3 kJ/mol, activation energy 466 ± 3 kJ/mol

---

CS[C:1]1=C[C:2]1(O)O>>CS[C:1]C=[C:2](O)O
broken C1-C2
ΔE = -42 ± 2 kJ/mol, activation energy 74 ± 2 kJ/mol

CSC1=[CH:1][C:2]1(O)[OH:3]>>CSC(=[CH2:1])[C:2](O)=[O:3]
broken C1-C2, O3-H4; formed C1-H4
ΔE = -216 ± 2 kJ/mol, activation energy 111 ± 2 kJ/mol

CSC1=C[C:1]1([OH:2])[OH:3]>>CSC1=C[C:1]1=[O:3].[OH2:2]
broken C1-O2, O3-H4; formed O2-H4
ΔE = 0 ± 2 kJ/mol, activation energy 170 ± 2 kJ/mol

CSC1=[CH:1][C:2]1(O)[OH:3]>>CSC1=[C:2](O)[CH:1]1[OH:3]
broken C2-O3; formed C1-O3
ΔE = +27 ± 2 kJ/mol, activation energy 253 ± 2 kJ/mol